Computed activation energies (electronic energies, gas phase; relative to separate molecules; closed-shell steps only; machine-learned potential)

reaction, barrier (kJ/mol)
CC([SiH3])C#N.C[C@@H](N)[C@@H](O)F >> C[C@H](C#N)[C@H](O)[C@@H](C)N.F[SiH3]  194 ± 3
NNC(=S)C(F)=S >> [NH2+]=N/C([S-])=C(/F)S  123 ± 2
NNC(=S)C(F)=S >> N/N=C(/S)C(F)=S  165 ± 2
NNC(=S)C(F)=S >> FC1(S)NNC1=S  207 ± 2
NNC(=S)C(F)=S >> F.S=C1NNC1=S  219 ± 2
C=C1[C@@H](Br)CC[C@]1(C)F >> Br.C=C1C=CCC1(C)F  199 ± 3
C=C1[C@@H](Br)CC[C@]1(C)F >> C=C1CCC(Br)C1=C.F  230 ± 3
C=C1[C@@H](Br)CC[C@]1(C)F >> C=C1C(C)=CCC1Br.F  232 ± 3
C=C1[C@@H](Br)CC[C@]1(C)F >> C=C1C[C@@H](Br)C[C@]1(C)F  266 ± 3
C=C1[C@@H](Br)CC[C@]1(C)F >> C[C@@]12C[C@]1(F)CC[C@@H]2Br  338 ± 9
CCOCOC=C=C=O >> C#CC=O.CCOC=O  209 ± 2
CCOCOC=C=C=O >> CCOCOC#CC=O  211 ± 2
CCOCOC=C=C=O >> C=C.O=C=C=COCO  296 ± 2
C=C(C=S)CO.CCc1cnno1 >> CC[C@@]12ON=N[C@@H]1CC(CO)=CS2  90 ± 4
C=C(C=S)CO.CCc1cnno1 >> C[C@@H](C[C@@H](C=S)CO)c1cnno1  285 ± 4
CC1(Cl)COC=C([SiH3])O1 >> C=C1COC=C([SiH3])O1.Cl  188 ± 3
CC1(Cl)COC=C([SiH3])O1 >> C=C(Cl)COCC(=O)[SiH3]  283 ± 3
CC1(Cl)COC=C([SiH3])O1 >> C=C(Cl)CO/C=C(\O)[SiH3]  315 ± 3
CC1(Cl)COC=C([SiH3])O1 >> CC1(Cl)COC=C[SiH2]O1  316 ± 3
CC1(Cl)COC=C([SiH3])O1 >> C/C(Cl)=C\OCC(=O)[SiH3]  339 ± 3
CC[SiH2]Cl.Cl >> CC[SiH](Cl)Cl.[H][H]  156 ± 1
CC[SiH2]Cl.Cl >> CC.Cl[SiH2]Cl  180 ± 1
CN(C)C.CS[SiH2]Cl >> C.C[N+](C)(C)[SiH]([S-])Cl  271 ± 2
CN(C)C.CS[SiH2]Cl >> CS[SiH](Cl)CN(C)C.[H][H]  274 ± 2
CN(C)[SiH2]Cl.N >> CN(C)[SiH](N)Cl.[H][H]  162 ± 2
CC[SiH2]Cl.S >> CC[SiH](S)Cl.[H][H]  203 ± 1
CC[SiH2]Cl.S >> CC.S[SiH2]Cl  208 ± 2
Cl[SiH2]Br.O=[N+]([O-])O >> Cl.O=[N+]([O-])O[SiH2]Br  103 ± 2
Cl[SiH2]Br.O=[N+]([O-])O >> O=[NH+][O-].O[SiH](Cl)Br  166 ± 2
Cl[SiH2]Br.O=[N+]([O-])O >> O=[N+]([O-])O[SiH](Cl)Br.[H][H]  183 ± 2
Cl[SiH2]Br.O=[N+]([O-])O >> O=[N+](O)O[SiH2]Cl.[Br-]  201 ± 2
CO.ClC[SiH2]Cl >> CO[SiH](Cl)CCl.[H][H]  129 ± 2
CO.ClC[SiH2]Cl >> CCl.CO[SiH2]Cl  155 ± 2
CO.ClC[SiH2]Cl >> C.O[SiH](Cl)CCl  248 ± 2
CO.ClC[SiH2]Cl >> CO[SiH](C)Cl.Cl  319 ± 9